Calculated reactions (gas phase, electronic energies; closed-shell steps only; from a machine-learned potential)

Reactant: CC1CCOC1=N
Product: CC(C#N)CCO
Barrier: 287 ± 2 kJ/mol

Reactant: CC1CCOC1=N
Product: CC1=C(N)OCC1
Barrier: 331 ± 2 kJ/mol

Reactant: CC1CCOC1=N
Product: C=CC(C)C(=N)O
Barrier: 356 ± 2 kJ/mol

Reactant: CC1CCOC1=N
Product: CC(=C=N)CCO
Barrier: 367 ± 2 kJ/mol

Reactant: CC1CCOC1=N
Product: CC1CCNC1=O
Barrier: 381 ± 2 kJ/mol

Reactant: CC1CCOC1=N
Product: CCCCOC#N
Barrier: 434 ± 2 kJ/mol

Reactant: CC1CCOC1=N
Product: C[C@@H]1[C@H]2CO[C@@]12N
Barrier: 457 ± 9 kJ/mol

Reactant: CO[C@@]1(C)CCC[C@H]1N
Product: COC1(C)C=CCC1.N
Barrier: 303 ± 3 kJ/mol

Reactant: CO[C@@]1(C)CCC[C@H]1N
Product: CCCC(C)(C=N)OC
Barrier: 411 ± 3 kJ/mol

Reactant: CO[C@@]1(C)CCC[C@H]1N
Product: COC(C)CCCC=N
Barrier: 416 ± 3 kJ/mol

Reactant: CO[C@@]1(C)CCC[C@H]1N
Product: C=C(OC)C(N)CCC
Barrier: 462 ± 3 kJ/mol

Reactant: CNN1[C@@H]2B[C@@H]21
Product: B=C/C=N/NC
Barrier: 51 ± 2 kJ/mol

Reactant: CNN1[C@@H]2B[C@@H]21
Product: CNC1BC=N1
Barrier: 116 ± 2 kJ/mol